Calculated reactions, lowest barriers found (gas phase, electronic energies; products apart; closed-shell steps only; from a machine-learned potential)

Reactant: CC(CCC(=O)O)N=[N+]=[N-]
Product: CC(=N)CCC(=O)O.N#N
Barrier: 40.6 ± 2.1 kcal/mol
Reaction energy: -55.9 ± 0.7 kcal/mol

Reactant: CC(CCC(=O)O)N=[N+]=[N-]
Product: C/C=N/CCC(=O)O.N#N
Barrier: 43.2 ± 2.1 kcal/mol
Reaction energy: -47.9 ± 0.7 kcal/mol

Reactant: CC(CCC(=O)O)N=[N+]=[N-]
Product: C=CCCC(=O)O.[N-]=[N+]=N
Barrier: 44.8 ± 0.7 kcal/mol
Reaction energy: +21.1 ± 0.7 kcal/mol

Reactant: CC(CCC(=O)O)N=[N+]=[N-]
Product: C/C=C\CC(=O)O.[N-]=[N+]=N
Barrier: 45.8 ± 0.7 kcal/mol
Reaction energy: +20.9 ± 0.7 kcal/mol

Reactant: CC(CCC(=O)O)N=[N+]=[N-]
Product: C/C(CCC(=O)O)=N\N=N
Barrier: 60.2 ± 0.7 kcal/mol
Reaction energy: +9.5 ± 0.7 kcal/mol


Reactant: CC(CCN(C)C)P(=O)(O)O
Product: CC(CCN(C)C)P(=O)([O-])[OH2+]
Barrier: 44.2 ± 0.8 kcal/mol
Reaction energy: +30.1 ± 0.8 kcal/mol

Reactant: CC(CCN(C)C)P(=O)(O)O
Product: CC(CCN(C)C)=P(O)(O)O
Barrier: 69.9 ± 0.8 kcal/mol
Reaction energy: +46.5 ± 0.8 kcal/mol

Reactant: CC(CCN(C)C)P(=O)(O)O
Product: CC1CC(N(C)C)O[PH]1(O)O
Barrier: 75.7 ± 0.8 kcal/mol
Reaction energy: +37.2 ± 0.8 kcal/mol

Reactant: CC(CCN(C)C)P(=O)(O)O
Product: C=[N+](C)CCC(C)[PH]([O-])(O)O
Barrier: 86.7 ± 0.8 kcal/mol
Reaction energy: +85.5 ± 0.8 kcal/mol


Reactant: CC(CC[N+](=O)[O-])P(C)(C)=O
Product: C=CC(C)P(C)(C)=O.O=NO
Barrier: 51.0 ± 0.8 kcal/mol
Reaction energy: +19.8 ± 0.8 kcal/mol

Reactant: CC(CC[N+](=O)[O-])P(C)(C)=O
Product: CC(CCON=O)P(C)(C)=O
Barrier: 68.7 ± 0.8 kcal/mol
Reaction energy: +4.2 ± 0.8 kcal/mol

Reactant: CC(CC[N+](=O)[O-])P(C)(C)=O
Product: CC(C/C=[N+](/[O-])O)P(C)(C)=O
Barrier: 71.5 ± 0.8 kcal/mol
Reaction energy: +14.0 ± 0.8 kcal/mol


Reactant: CC(CC[N+](=O)[O-])OO
Product: C=CC(C)OO.O=NO
Barrier: 54.3 ± 0.7 kcal/mol
Reaction energy: +21.8 ± 0.6 kcal/mol

Reactant: CC(CC[N+](=O)[O-])OO
Product: CC(CCON=O)OO
Barrier: 67.6 ± 0.7 kcal/mol
Reaction energy: +5.3 ± 0.6 kcal/mol


Reactant: CC(CC[N+](=O)[O-])OS(C)(=O)=O
Product: C=CC(C)OS(C)(=O)=O.O=NO
Barrier: 54.2 ± 0.8 kcal/mol
Reaction energy: +22.0 ± 0.8 kcal/mol

Reactant: CC(CC[N+](=O)[O-])OS(C)(=O)=O
Product: CC(C/C=[N+](\[O-])O)OS(C)(=O)=O
Barrier: 67.1 ± 0.9 kcal/mol
Reaction energy: +12.7 ± 0.8 kcal/mol

Reactant: CC(CC[N+](=O)[O-])OS(C)(=O)=O
Product: C=[N+]([O-])OCC(C)OS(C)(=O)=O
Barrier: 98.0 ± 0.9 kcal/mol
Reaction energy: +26.7 ± 0.8 kcal/mol


Reactant: CC(CCO)OP(=O)(O)O
Product: C/C=C\CO.O=P(O)(O)O
Barrier: 47.3 ± 0.7 kcal/mol
Reaction energy: +21.9 ± 0.7 kcal/mol

Reactant: CC(CCO)OP(=O)(O)O
Product: C=CCCO.O=P(O)(O)O
Barrier: 63.0 ± 0.7 kcal/mol
Reaction energy: +21.2 ± 0.7 kcal/mol

Reactant: CC(CCO)OP(=O)(O)O
Product: CC1(CCO)OP1(O)(O)O
Barrier: 75.5 ± 0.7 kcal/mol
Reaction energy: +46.7 ± 0.7 kcal/mol

Reactant: CC(CCO)OP(=O)(O)O
Product: C=O.CC(C)OP(=O)(O)O
Barrier: 98.6 ± 0.7 kcal/mol
Reaction energy: +21.5 ± 0.7 kcal/mol


Reactant: CC(CCC(N)=O)ON=O
Product: CC(=O)CCC(N)=O.N=O
Barrier: 41.4 ± 0.7 kcal/mol
Reaction energy: +7.9 ± 2.1 kcal/mol

Reactant: CC(CCC(N)=O)ON=O
Product: CC(CCC(=N)O)ON=O
Barrier: 49.0 ± 0.7 kcal/mol
Reaction energy: +13.9 ± 0.7 kcal/mol

Reactant: CC(CCC(N)=O)ON=O
Product: C=CCCC(N)=O.O=NO
Barrier: 55.9 ± 0.7 kcal/mol
Reaction energy: +21.5 ± 0.7 kcal/mol

Reactant: CC(CCC(N)=O)ON=O
Product: C/C=C/CC(N)=O.O=NO
Barrier: 56.0 ± 0.7 kcal/mol
Reaction energy: +19.2 ± 0.7 kcal/mol

Reactant: CC(CCC(N)=O)ON=O
Product: C/C=C\CC(N)=O.O=NO
Barrier: 57.5 ± 0.7 kcal/mol
Reaction energy: +21.3 ± 0.7 kcal/mol

Reactant: CC(CCC(N)=O)ON=O
Product: C[C@H](O)C[C@H](N=O)C(N)=O
Barrier: 64.3 ± 0.8 kcal/mol
Reaction energy: -3.2 ± 0.7 kcal/mol

Reactant: CC(CCC(N)=O)ON=O
Product: CC(C/C=C(/N)O)ON=O
Barrier: 69.1 ± 0.7 kcal/mol
Reaction energy: +22.5 ± 0.7 kcal/mol

Reactant: CC(CCC(N)=O)ON=O
Product: CCC(C)ON=O.N=C=O
Barrier: 87.1 ± 0.7 kcal/mol
Reaction energy: +17.0 ± 0.7 kcal/mol


Reactant: CC(CCC1CC1)N=[N+]=[N-]
Product: CC(=N)CCC1CC1.N#N
Barrier: 41.0 ± 2.1 kcal/mol
Reaction energy: -52.9 ± 0.7 kcal/mol

Reactant: CC(CCC1CC1)N=[N+]=[N-]
Product: C/N=C\CCC1CC1.N#N
Barrier: 42.8 ± 2.1 kcal/mol
Reaction energy: -40.6 ± 0.7 kcal/mol

Reactant: CC(CCC1CC1)N=[N+]=[N-]
Product: C/C=N/CCC1CC1.N#N
Barrier: 43.0 ± 2.1 kcal/mol
Reaction energy: -46.3 ± 0.7 kcal/mol

Reactant: CC(CCC1CC1)N=[N+]=[N-]
Product: C/C=C/CC1CC1.[N-]=[N+]=N
Barrier: 44.4 ± 0.7 kcal/mol
Reaction energy: +19.9 ± 0.7 kcal/mol

Reactant: CC(CCC1CC1)N=[N+]=[N-]
Product: C/C=N\CCC1CC1.N#N
Barrier: 44.6 ± 2.1 kcal/mol
Reaction energy: -42.8 ± 0.7 kcal/mol

Reactant: CC(CCC1CC1)N=[N+]=[N-]
Product: C=CCCC1CC1.[N-]=[N+]=N
Barrier: 45.6 ± 0.7 kcal/mol
Reaction energy: +22.1 ± 0.7 kcal/mol

Reactant: CC(CCC1CC1)N=[N+]=[N-]
Product: C/C(CCC1CC1)=N\N=N
Barrier: 62.1 ± 0.7 kcal/mol
Reaction energy: +9.5 ± 0.7 kcal/mol